Isomers, calculated energies in kcal/mol (gas phase, electronic energies; best shapes found; ±0.6 kcal/mol)

isomer,energy
CC1CN=C(CCl)C1,0
C[C@H]1C[C@@H]2[C@@H](Cl)N2C1,21
CC(C)CN=C=CCl,33
CC(C)CNC#CCl,50

isomer,energy
SC1=NC=CCC1,0
S=C1CCCC=N1,1
C=CCCN=C=S,5
SC1=CCCC=N1,5
C1CN=C2SC2C1,24
S=C1CCC[C]N1,33

isomer,energy
C=C=C(S)C1=CCOC1,0
C=C1S/C1=C1/CCOC1,1
C#C/C(S)=C1\CCOC1,1
C#C/C(S)=C(\C=C)CO,8
C#C[C@@]1(S)[C@H]2COC[C@H]21,12
C=C=C(S)[C@]12CO[C@H]1C2,33

isomer,energy
C=CC1=C(C)C=CONC1,0
C/C(=C/CO)C1(C=N)C=C1,7
CC1=CCONCC12C=C2,39
C[C@H]1[C@H]2CON2CC12C=C2,43
C[C@]12C=CONC[C@@]13C[C@@H]32,44